Calculated relative energies of isomers, kcal/mol (electronic energies, gas phase; best shapes found; machine-learned potential, ±0.6 kcal/mol)

CC(C)C1CC(=O)OP1 < C[C@@H]1CC(=O)OP[C@H]1C < C[C@@H]1CC(=O)C[C@@H]1PO < C[C@@H]1C[C@@]2(O)C[C@@H]1PO2 < C[C@@H]1CC(O)=C[C@@H]1PO < C[C@@H]1C=C(O)C[C@@H]1PO
0.0, 2.0, 9.2, 12.7, 18.0, 21.3